Loss of carbon dioxide, calculated (gas phase, electronic energies; products apart; closed-shell steps only; from a machine-learned potential)

barrier, reaction energy in kcal/mol
C/C(=N/O)C(=O)O | C/C=N/O.O=C=O | 73.0 ± 0.5 | -6.9 ± 0.5
COc1ccc(/C(CC(=O)O)=N\O)cc1 | COc1ccc(/C(C)=N\O)cc1.O=C=O | 75.9 ± 1.1 | -6.5 ± 1.1
O=C(O)CC/C(CC(=O)O)=N\O | C/C(CCC(=O)O)=N/O.O=C=O | 75.1 ± 0.8 | -4.9 ± 0.8
NC/C(=N/O)C(=O)O | NC/C=N/O.O=C=O | 72.9 ± 0.6 | -8.1 ± 0.6
N#C/C(CCC(=O)O)=N\O | CC/C(C#N)=N/O.O=C=O | 76.3 ± 0.7 | -5.5 ± 0.7
O=C(O)C/C(CCl)=N/O | C=C(CCl)NO.O=C=O | 34.6 ± 0.6 | 7.0 ± 0.6
CCCC(S)(CC)C(=O)O | CCCC(S)CC.O=C=O | 75.0 ± 0.7 | -5.5 ± 0.7
CCC/C(CC(=O)O)=N/O | C=C(CCC)NO.O=C=O | 47.7 ± 0.7 | 9.3 ± 0.7
N=C1OCOC1C(=O)O | N=C1COCO1.O=C=O | 80.9 ± 0.6 | -7.4 ± 0.6
CCC/C(CC(=O)O)=N/O | CCC/C(C)=N/O.O=C=O | 74.0 ± 0.7 | -6.4 ± 0.7